Lowest calculated barriers found (electronic energies, gas phase; reactants and products apart; ±0.8 kcal/mol)

reactant: C=CC(C)(CC)SCC
product: C/C=C(\C)CC.CC=S
barrier: 40.5 kcal/mol
reaction energy: 19.2 kcal/mol

reactant: C=CC(C)(CC)SCC
product: C/C=C(\C)SCC.C=C
barrier: 59.8 kcal/mol
reaction energy: 23.5 kcal/mol

reactant: C=CC(C)(CC)SCC
product: CC[C@@]1(C)SCC[C@@H]1C
barrier: 92.2 kcal/mol
reaction energy: -21.0 kcal/mol

reactant: C=CC(C)(CC)SCC
product: CCSC1(C)CCCC1
barrier: 105.0 kcal/mol
reaction energy: -15.8 kcal/mol

reactant: C=C(CC)SO.[C-]#[N+]CNC=N
product: CCC(C)([C]/N=C\NC=N)SO
barrier: 37.4 kcal/mol
reaction energy: -2.3 kcal/mol

reactant: C=C(CC)SO.[C-]#[N+]CNC=N
product: CCC(C[C]/N=C/NC=N)SO
barrier: 42.6 kcal/mol
reaction energy: 5.4 kcal/mol

reactant: O=C(O)[C@H]1NC(=O)[C@@H]1OC(F)(F)F
product: O=C1O[C@]2(O)N[C@H]1[C@H]2OC(F)(F)F
barrier: 54.0 kcal/mol
reaction energy: 27.3 kcal/mol

reactant: O=C(O)[C@H]1NC(=O)[C@@H]1OC(F)(F)F
product: N=C=O.O=C(O)/C=C/OC(F)(F)F
barrier: 55.4 kcal/mol
reaction energy: 2.3 kcal/mol

reactant: O=C(O)[C@H]1NC(=O)[C@@H]1OC(F)(F)F
product: O=C(O)[C@H]1N=C(O)[C@@H]1OC(F)(F)F
barrier: 64.9 kcal/mol
reaction energy: 14.4 kcal/mol

reactant: O=C(O)[C@H]1NC(=O)[C@@H]1OC(F)(F)F
product: O=C1NC(COC(F)(F)F)C(=O)O1
barrier: 77.4 kcal/mol
reaction energy: -20.7 kcal/mol

reactant: O=C(O)[C@H]1NC(=O)[C@@H]1OC(F)(F)F
product: NC(C(=O)O)C(=C=O)OC(F)(F)F
barrier: 79.5 kcal/mol
reaction energy: 21.6 kcal/mol

reactant: CC1N=C1C=O.N/C=C/NO
product: C[C@@H]1N[C@@]1(C=O)[C@H](N)/C=N\O
barrier: 8.4 kcal/mol
reaction energy: -48.2 kcal/mol

reactant: CC1N=C1C=O.N/C=C/NO
product: C[C@@H]1N=C1CO[C@@H](N)/C=N/O
barrier: 24.8 kcal/mol
reaction energy: -24.3 kcal/mol

reactant: CC1N=C1C=O.N/C=C/NO
product: C[C@@H]1N=C1[C@H](O)N(O)/C=C/N
barrier: 25.6 kcal/mol
reaction energy: -18.2 kcal/mol

reactant: CC1N=C1C=O.N/C=C/NO
product: CC1=C(C=O)N1C(N)CNO
barrier: 39.5 kcal/mol
reaction energy: 1.6 kcal/mol